Calculated relative energies of isomers, kcal/mol (gas phase, no zero-point energy; best shapes found; machine-learned potential, ±0.4 kcal/mol)

isomer,energy
FC(F)CC=S,0.0
FC(F)/C=C/S,1.4
F/C=C/C(F)S,9.8
FC(F)/[C-]=C/[SH2+],86.2